Computed reactions, easiest found (gas phase, no zero-point energy; relative to separate molecules; products apart, ions in contact; from a machine-learned potential)

Start: C/N=C(\C=S)N(C)C

| product | barrier (eV) | reaction energy (eV) | kind |
|---|---|---|---|
| C=N/C(=C\S)N(C)C | 1.29 ± 0.02 | 0.10 ± 0.02 | [1,5] hydrogen shift |

Start: COC(O)CC(C)=N

| product | barrier (eV) | reaction energy (eV) | kind |
|---|---|---|---|
| C=C(C)N.COC=O | 1.30 ± 0.02 | 0.32 ± 0.02 |  |
| CC(=N)CC=O.CO | 2.19 ± 0.02 | 0.82 ± 0.02 | loss of methanol |
| CO/C=C/C(C)=N.O | 2.92 ± 0.02 | 0.76 ± 0.02 | loss of water |
| C.COC(O)CC#N | 4.43 ± 0.02 | 0.33 ± 0.02 | loss of methane |

Start: C=C=C=NSC.C[C@@H]1C(S)[C@H]1C

| product | barrier (eV) | reaction energy (eV) | kind |
|---|---|---|---|
| CC#C/N=[S+]/C.C[C@@H]1C([S-])[C@H]1C | 1.20 ± 0.09 | 0.99 ± 0.09 | hydrogen transfer between molecules |